Computed reactions and barriers (gas phase, no zero-point energy; reactants and products apart)

CC(=O)O/N=N/[N:1](C)[CH:2](C)[NH2:3] → CC(=O)O/N=N/[NH:1]C.C[CH:2]=[NH:3] (fragmentation): broken N1–C2, N3–H4; formed N1–H4; Ea = 214 ± 3 kJ/mol, reaction energy 79 ± 3 kJ/mol

---

C/C(N)=C1\C=N[O:1][O:2][CH:3]1C → C/C(N)=C(\C=N/[OH:1])[C:3](C)=[O:2] (rearrangement): broken O1–O2, C3–H4; formed O1–H4; Ea = 112 ± 9 kJ/mol, reaction energy -256 ± 3 kJ/mol

C/C(N)=[C:1]1\C=N[O:2][O:3][CH:4]1C → CC(N)=[C:1]=CN=[O:2].C[CH:4]=[O:3] (retro-[4+2] cycloaddition): broken C1–C4, O2–O3; Ea = 136 ± 9 kJ/mol, reaction energy 21 ± 3 kJ/mol

C/C(=C1\C=NO[O:2][CH:3]1C)[NH2:1] → CC(C(/C=N\O[OH:2])=[CH:3]/C)=[NH:1] (rearrangement): broken N1–H4, O2–C3; formed O2–H4; Ea = 228 ± 3 kJ/mol, reaction energy 77 ± 3 kJ/mol

---

NC1=C=[CH:1][C@H:2](Cl)[O:3][C@H:4]1N → Cl[CH:2]=[O:3].N/C(C#[CH:1])=[CH:4]/N (retro-[4+2] cycloaddition): broken C1–C2, O3–C4; Ea = 96 ± 3 kJ/mol, reaction energy 7 ± 3 kJ/mol

N[C@@H]1O[C@@H](Cl)C=[C:2]=C1[NH2:1] → N[C@@H]1O[C@@H](Cl)C=[CH:2]C1=[NH:1] ([1,3] hydrogen shift): broken N1–H3; formed C2–H3; Ea = 147 ± 3 kJ/mol, reaction energy -185 ± 3 kJ/mol

N[C:1]1=C=C[C@H:2](Cl)[O:3][C@H:4]1N → N[C:1]#C/C=[CH:2]\Cl.N[CH:4]=[O:3] (retro-[4+2] cycloaddition): broken C1–C4, C2–O3; Ea = 175 ± 3 kJ/mol, reaction energy -28 ± 3 kJ/mol

---

COC(CO)=[C:4]=C(N)[O:3][CH2:2][CH3:1] → CO/C(CO)=[CH:4]/C(N)=[O:3].[CH2:1]=[CH2:2] (loss of ethylene): broken C1–H5, C2–O3; formed C4–H5; Ea = 173 ± 3 kJ/mol, reaction energy -89 ± 3 kJ/mol

CCO[C:1](N)=C=[C:2](CO)[O:3][CH3:4] → CCO[CH:1](N)C#[C:2]CO.[O:3]=[CH2:4] (loss of formaldehyde): broken C2–O3, C4–H5; formed C1–H5; Ea = 219 ± 3 kJ/mol, reaction energy 100 ± 3 kJ/mol

CC[O:1][C:2](=C=C(CO)OC)[NH2:3] → CC[OH:1].COC(=C=[C:2]=[NH:3])CO (loss of ethanol): broken O1–C2, N3–H4; formed O1–H4; Ea = 253 ± 3 kJ/mol, reaction energy 104 ± 3 kJ/mol

CCO[C:1](N)=C=[C:2](OC)[CH2:3][OH:4] → CCO[CH:1](N)C#[C:2]OC.[CH2:3]=[O:4] (loss of formaldehyde): broken C2–C3, O4–H5; formed C1–H5; Ea = 264 ± 3 kJ/mol, reaction energy 173 ± 3 kJ/mol

CCOC(N)=[C:1]=C(CO)[O:2][CH3:3] → CCO/C(N)=[C:1](\C(CO)=[O:2])[CH3:3] ([1,3] shift of a group): broken O2–C3; formed C1–C3; Ea = 277 ± 3 kJ/mol, reaction energy -164 ± 3 kJ/mol

---

CC(N=[CH2:1])=[C:2]=O.O=c1o[nH][cH:3][c:4]1O → CC1=N[CH2:1][C@@H:3]2NOC(=O)[C@:4]2(O)[C:2]1=O ([4+2] cycloaddition): formed C1–C3, C2–C4; Ea = 75 ± 4 kJ/mol, reaction energy -195 ± 4 kJ/mol

CC(N=[CH2:1])=[C:2]=O.O=c1o[nH][cH:3][c:4]1O → CC1=N[CH2:1][C@:4]2(O)C(=O)ON[C@@H:3]2[C:2]1=O ([4+2] cycloaddition): formed C1–C4, C2–C3; Ea = 76 ± 4 kJ/mol, reaction energy -183 ± 4 kJ/mol

CC(N=[CH2:1])=[C:2]=O.Oc1c[nH]o[c:4]1=[O:3] → CC1=N[CH2:1][C:4]2(ONC=C2O)[O:3][C:2]1=O ([4+2] cycloaddition): formed C1–C4, C2–O3; Ea = 121 ± 4 kJ/mol, reaction energy -130 ± 4 kJ/mol

CC(N=[CH2:1])=[C:2]=O.Oc1c[nH]o[c:4]1=[O:3] → CC1=N[CH2:1][O:3][C:4]2(ONC=C2O)[C:2]1=O ([4+2] cycloaddition): formed C1–O3, C2–C4; Ea = 159 ± 4 kJ/mol, reaction energy -66 ± 4 kJ/mol

---

CC1=C2[NH:1][CH:2]2N=CO1 → Cc1[o+][cH-]n[cH:2]c1=[NH:1] (ring opening): broken N1–C2; Ea = 36 ± 2 kJ/mol, reaction energy -127 ± 2 kJ/mol

C[C:1]1=[C:2]2N[CH:3]2N=C[O:4]1 → C[C:1]#[C:2]N/[CH:3]=N/C=[O:4] (rearrangement): broken C1–O4, C2–C3; Ea = 115 ± 2 kJ/mol, reaction energy -120 ± 2 kJ/mol

CC1=C2N[CH:1]2[N:2]=[CH:3][O:4]1 → CC(C1=[CH:1]N1)=[O:4].[N:2]#[CH:3] (retro-[4+2] cycloaddition): broken C1–N2, C3–O4; Ea = 171 ± 2 kJ/mol, reaction energy 92 ± 2 kJ/mol